Loss of hydrogen fluoride, calculated (gas phase, no zero-point energy; products apart; closed-shell steps only; from a machine-learned potential, ±0.6 kcal/mol)

(reaction energy; kcal/mol)
CNCC(F)CS → CN/C=C\CS.F: +9.8
CN(C)CC(C)(O)F → C/C(O)=C/N(C)C.F: +25.5
FC(Br)CCl → Cl/C=C\Br.F: +14.8
C[C@@]1(F)[C@H](/N=C\Cl)[C@@H]1O → C=C1[C@@H](O)[C@H]1/N=C\Cl.F: +23.5
O[C@@H](CCl)[C@H](F)C(Cl)Cl → F.O/C(=C\C(Cl)Cl)CCl: +8.6
CC(F)C(=O)C=O → C=CC(=O)C=O.F: +10.7
CC1(F)C=C(O)CN1 → CC1=NCC(O)=C1.F: +6.0
C[C@@H]1C[C@](F)(C=O)O[C@@H]1C → C[C@@H]1C=C(C=O)O[C@@H]1C.F: +16.9
CC(F)C(F)=S → CC(F)=C=S.F: +26.8
C=N[C@@](C)(O)[C@@](C)(O)F → C=NC(C)(O)C(C)=O.F: +7.8